Isomers, calculated energies in kcal/mol (electronic energies, gas phase; best shapes found; from a machine-learned potential, ±0.6 kcal/mol)

C=[NH+]/C([O-])=C\OC(C)=C=O < CC(=C=O)O/C=C1\NCO1 < CC#COC1(C=O)NCO1
0.0, 0.9, 2.8

CSC(=O)C(C)(O)Cl < COC(=S)C(C)(O)Cl < CO[C@@]1(S)O[C@@]1(C)Cl
0.0, 13.2, 41.0